Computed reactions and their energies (gas phase, electronic energies; relative to separate molecules; products apart, ions in contact; closed-shell steps only; ±0.6 kcal/mol)

Reactant: C[C@@H]1[C@@H](F)[C@H]1[C@H](O)S
Product: C[C@@H]1[C@@H](F)[C@H]1C=S.O
Reaction energy: 10.6 kcal/mol

Reactant: C[C@@H]1[C@@H](F)[C@H]1[C@H](O)S
Product: C[C@@H]1[C@@H](F)[C@H]1C=O.S
Reaction energy: 10.4 kcal/mol

Reactant: C[C@@H]1[C@@H](F)[C@H]1[C@H](O)S
Product: C[C@H]1C[C@@H]1F.OC=S
Reaction energy: 11.2 kcal/mol

* * *

Reactant: CPN(C)CC(C)CC(=O)Br
Product: CP[NH+](C)CC(C)C=C=O.[Br-]
Reaction energy: 18.6 kcal/mol

Reactant: CPN(C)CC(C)CC(=O)Br
Product: C=C(O)Br.C=CCN(C)PC
Reaction energy: 46.9 kcal/mol

Reactant: CPN(C)CC(C)CC(=O)Br
Product: CPN(C)CC(C)CBr.[C-]#[O+]
Reaction energy: 11.4 kcal/mol

* * *

Reactant: CCC1C=CSOC1
Product: C=O.CC/C=C/C=S
Reaction energy: 17.4 kcal/mol

Reactant: CCC1C=CSOC1
Product: CC[C@@H]1C[C@H]1C=S=O
Reaction energy: 10.0 kcal/mol

Reactant: CCC1C=CSOC1
Product: CCC(C=O)CC=S
Reaction energy: -6.2 kcal/mol

Reactant: CCC1C=CSOC1
Product: CCC(C=O)/C=C\S
Reaction energy: -7.0 kcal/mol

Reactant: CCC1C=CSOC1
Product: C1=CCSOC1.C=C
Reaction energy: 29.1 kcal/mol

* * *

Reactant: C#CC(C)(N)N.N=CC(=O)CF
Product: C#CC(C)(N)NC(=O)CF.C=N
Reaction energy: -11.8 kcal/mol